Calculated reactions and barriers (gas phase, no zero-point energy; reactants and products apart; ±0.6 kcal/mol)

O=[C:4]([N:3]1C[CH:2]1N=[CH2:1])[Br:5] → O=[C:4]=[N:3]C/[CH:2]=N\[CH2:1][Br:5] (rearrangement): broken C2–N3, C4–Br5; formed C1–Br5; ΔE -17 kcal/mol; Ea = 23 kcal/mol

C=N[CH:1]1C[N:2]1C(Br)=[O:3] → C=N[CH:1]1C[N:2]=C(Br)[O:3]1 ([1,3] shift of a group): broken C1–N2; formed C1–O3; ΔE -10 kcal/mol; Ea = 28 kcal/mol

O=C(Br)N1[CH:2](N=[CH2:1])[CH2:3]1 → O=C(Br)N1[CH:2]=N[CH2:1][CH2:3]1 ([1,3] shift of a group): broken C2–C3; formed C1–C3; ΔE -38 kcal/mol; Ea = 41 kcal/mol

C=NC1[CH2:1][N:2]1C(Br)=[O:3] → C=NC1[CH2:1][O:3]C(Br)=[N:2]1 ([1,3] shift of a group): broken C1–N2; formed C1–O3; ΔE -7 kcal/mol; Ea = 50 kcal/mol

C=NC1[CH2:1][N:2]1[C:3](=O)[Br:4] → C=NC([CH2:1][Br:4])[N:2]=[C:3]=O (rearrangement): broken C1–N2, C3–Br4; formed C1–Br4; ΔE -22 kcal/mol; Ea = 54 kcal/mol

---

N[CH:1]1[C:2](=O)[S:3][N:4]1N → N/[CH:1]=[N:4]\N.O=[C:2]=[S:3] (retro-[2+2] cycloaddition): broken C1–C2, S3–N4; ΔE -27 kcal/mol; Ea = 18 kcal/mol

NC1C(=O)[S:1][N:2]1[NH2:3] → NC(C(=O)[SH:1])[N:2]=[NH:3] (rearrangement): broken S1–N2, N3–H4; formed S1–H4; ΔE -7 kcal/mol; Ea = 26 kcal/mol

---

CO[C:4](SS)=[CH2:3].O=C1[N:1]=C[CH:2]1S → CO[CH:4](SS)[CH2:3][N:1]1C=[C:2](S)C1=O (addition): broken C2–H5; formed N1–C3, H5–C4; ΔE -16 kcal/mol; Ea = 42 kcal/mol